Calculated relative energies of isomers, kcal/mol (gas phase, electronic energies; best shapes found; from a machine-learned potential)

isomer,energy
NO[SiH2][C@@H]1C[C@H](P)O1,0.0
NOC(O)([SiH3])CC=P,15.1 ± 0.6
CC([SiH3])(ON)OC=P,21.4 ± 0.6
NO[C@]1([SiH3])C[C@H](P)O1,24.1 ± 0.6
NOC1([SiH3])CC=[PH2]O1,30.7 ± 0.6

isomer,energy
C=CC(=N)C(C)=C=O,0.0
C=C/C(N)=C1\CC1=O,27.4 ± 0.6
C=CC(=N)C1=C(O)C1,41.8 ± 0.6

isomer,energy
C=C(F)C1=[O+][BH-]=NC1,0.0
C=C(F)C12BON1C2,42.7 ± 0.6
C=C(F)C12CN3[BH-]1[O+]32,72.9 ± 0.6

isomer,energy
NCC1=N[C@H]2CNS[C@@H]1S2,0.0
C1=NC2(CNSC2)SNC1,11.9 ± 0.7
NCC1(C=S)N=CCNS1,15.0 ± 0.7
NCC1(C[S-])N=CC=[NH+]S1,52.6 ± 2.2

isomer,energy
CNOC(=S)[C@H]1CO[C@@H](F)C1,0.0
CNO[C@H]1S[C@@H](F)C=C1CO,12.8 ± 0.8
CNOC(=S)C(/C=C/F)CO,19.1 ± 0.8
CNOC(=S)[C@H]1CO[C@@H]1CF,26.6 ± 0.8

isomer,energy
CC1=C(O)C(=O)OCC1,0.0
CC1CCOC(=O)C1=O,6.6 ± 0.4
C=CC(C)C(=O)C(=O)O,9.7 ± 0.4
CC(CC=O)C(=O)C=O,22.3 ± 0.4
CC(CC=O)C(O)=C=O,42.3 ± 0.4
C=CCCOC(O)=C=O,66.7 ± 0.4